Easiest reactions found, calculated (electronic energies, gas phase; reactants and products apart; closed-shell steps only; from a machine-learned potential)

product, barrier, reaction energy (kJ/mol)

C1=NC23O[S+]2[C-]3C1.FC1=C(NS)C1
FC1=C(NS[C@]23N=CC[C@H]2SO3)C1	90 ± 4	-200 ± 4

---

CCC(N)C(=O)NN
CCC(N)/C(O)=N\N	217 ± 2	56 ± 2
C/C=C/C(=O)NN.N	350 ± 2	61 ± 2
NN[C@H]1OCC[C@H]1N	460 ± 9	95 ± 2